Addition: 15 computed examples (gas phase, no zero-point energy; relative to separate molecules; closed-shell steps only)

(reaction energy, barrier; kcal/mol)
Nc1ccccc1.[SiH3]CN=C=S | NC1=CC(C(=S)/N=C\[SiH3])CC=C1 | 25.0 ± 0.8 | 57.7 ± 0.8
Br.Nc1ccc(CN=C=S)cc1 | NC1=C[C@H](Br)[C@@H](CN=C=S)C=C1 | 11.1 ± 0.9 | 29.4 ± 0.9
CC(=O)CN=C=S.CO | COC(C)(O)CN=C=S | -13.8 ± 0.6 | 32.5 ± 0.6
C=C/C=C/OC.CN=C=S | C=NC(=S)C(C)/C=C/OC | -4.1 ± 0.7 | 45.5 ± 0.7
CC#CCN=C=S.c1c[nH]cn1 | C/C(=C\CN=C=S)C1C=NC=N1 | -19.7 ± 0.8 | 50.9 ± 0.8
COCCN=C=S.O | COCC/N=C/SO | 15.5 ± 0.6 | 82.0 ± 0.6
O=CO.OCCCN=C=S | OCC/C=N/C(=S)OCO | 13.2 ± 0.7 | 57.7 ± 0.7
FC(F)(F)CN=C=S.Nc1ccccc1 | NC1(C(N=C=S)C(F)(F)F)C=CCC=C1 | 13.3 ± 1.1 | 58.1 ± 1.1
FC(F)CN=C=S.O=[O+][O-] | OOOC(F)(F)CN=C=S | -51.5 ± 0.8 | 30.5 ± 2.1
C=NSCC=S.NC(=O)C1NO1 | N/C(OCNSCC=S)=C1/NO1 | 26.8 ± 0.8 | 52.3 ± 0.8
COCCN=C=S.c1ccoc1 | COC/C=N/C(=S)C1C=COC1 | 10.3 ± 0.8 | 50.6 ± 0.8
C#N.O=C(O)CN=C=S | N=CC(=S)/N=C\C(=O)O | 9.5 ± 0.6 | 44.1 ± 0.6
Nc1ccccc1.OCCCN=C=S | N[C@@H]1C=C[C@@H]([C@H](CCO)N=C=S)C=C1 | 14.5 ± 1.0 | 80.8 ± 1.0
S=C=NCc1ccc(Cl)cc1.[SiH4] | [SiH3][C@@]1(CN=C=S)C=C[C@H](Cl)C=C1 | 3.6 ± 0.9 | 49.8 ± 0.9
F.N#CCCN=C=S | N=C(F)CCN=C=S | -4.7 ± 0.6 | 45.5 ± 0.6